Calculated start, saddle point and product (electronic energies, gas phase; ±0.6 kcal/mol)

C/C(=C\O)CC(N)Cl → C/C(=C\O)CC=N.Cl (loss of hydrogen chloride)

18
reactant, positions in Å
C 1.363 -1.528 0.703
C 0.505 -0.325 0.445
C 1.021 0.905 0.427
O 2.368 1.113 0.609
C -0.967 -0.612 0.266
C -1.763 0.267 -0.681
N -1.147 0.407 -1.938
Cl -2.144 1.901 0.151
H 2.390 -1.247 0.918
H 0.974 -2.097 1.551
H 1.358 -2.195 -0.162
H 0.419 1.791 0.282
H 2.529 2.054 0.633
H -1.053 -1.622 -0.145
H -1.473 -0.627 1.232
H -2.764 -0.131 -0.803
H -1.666 1.008 -2.559
H -0.191 0.723 -1.862

18
transition state, 20.6 kcal/mol above the reactant
C 1.471 -1.575 0.763
C 0.514 -0.473 0.427
C 0.838 0.824 0.473
O 2.103 1.221 0.786
C -0.918 -0.881 0.148
C -1.654 0.056 -0.741
N -1.158 0.459 -1.855
Cl -1.989 2.847 -0.432
H 2.457 -1.176 0.983
H 1.127 -2.135 1.634
H 1.559 -2.286 -0.063
H 0.115 1.614 0.277
H 2.128 2.179 0.777
H -0.923 -1.859 -0.347
H -1.487 -1.004 1.069
H -2.638 0.430 -0.501
H -1.592 1.294 -2.251
H -0.195 0.252 -2.079

18
product, +8.2 kcal/mol relative to the reactant
C 1.355 -1.649 1.326
C 0.669 -0.560 0.562
C 1.124 0.693 0.539
O 2.247 1.060 1.228
C -0.562 -0.959 -0.211
C -1.361 0.201 -0.712
N -1.559 0.519 -1.927
Cl -2.968 3.219 -2.088
H 2.278 -1.295 1.775
H 0.710 -2.031 2.119
H 1.589 -2.488 0.668
H 0.637 1.478 -0.027
H 2.397 1.997 1.098
H -0.292 -1.609 -1.048
H -1.206 -1.550 0.449
H -1.805 0.851 0.040
H -2.389 2.030 -2.152
H -1.106 -0.126 -2.571

Changing bonds at start, saddle and product (Å; atoms numbered as listed): C6–Cl8 1.87, 2.83, 3.69; N7–H17 1.01, 1.02, 1.74; Cl8–H17 2.89, 2.42, 1.32


CSN/C(CN)=N/SCO → CSN(SCO)C(=N)CN ([1,3] shift of a group)

21
reactant, positions in Å
C 2.207 0.583 2.031
S 1.909 -1.090 1.436
N 0.229 -1.163 1.406
C -0.554 -0.465 0.504
C -2.037 -0.741 0.603
N -2.520 -1.687 -0.396
N 0.013 0.278 -0.372
S -0.948 1.036 -1.551
C 0.477 1.713 -2.427
O 1.352 0.723 -2.878
H 3.289 0.709 2.042
H 1.767 1.302 1.346
H 1.820 0.715 3.038
H -0.231 -1.494 2.237
H -2.575 0.200 0.480
H -2.278 -1.125 1.594
H -2.004 -2.554 -0.325
H -2.345 -1.318 -1.324
H 0.971 2.410 -1.748
H 0.085 2.250 -3.288
H 1.585 0.200 -2.102

21
transition state, 51.9 kcal/mol above the reactant
C 3.250 -0.072 1.153
S 2.322 -1.231 0.150
N 0.039 -0.451 1.801
C -0.863 -0.106 0.934
C -2.282 -0.645 0.922
N -2.526 -1.690 -0.066
N -0.408 0.735 -0.046
S -1.397 1.221 -1.235
C -0.036 1.832 -2.285
O 0.860 0.821 -2.588
H 3.961 -0.584 1.796
H 3.755 0.661 0.530
H 2.506 0.435 1.766
H -0.360 -1.111 2.469
H -2.985 0.170 0.740
H -2.508 -1.045 1.910
H -1.861 -2.444 0.052
H -2.401 -1.331 -1.003
H 0.417 2.655 -1.729
H -0.486 2.195 -3.206
H 1.211 0.465 -1.756

21
product, +6.2 kcal/mol relative to the reactant
C 2.614 0.352 0.537
S 1.807 -1.059 -0.235
N 0.158 -0.698 2.097
C -0.523 -0.567 1.027
C -2.032 -0.407 0.973
N -2.764 -1.491 0.341
N 0.157 -0.620 -0.201
S -0.574 -0.133 -1.651
C 0.165 1.493 -1.890
O 1.429 1.459 -2.501
H 3.678 0.116 0.501
H 2.438 1.273 -0.017
H 2.287 0.438 1.567
H -0.463 -0.702 2.901
H -2.288 0.519 0.462
H -2.370 -0.310 2.005
H -2.461 -2.389 0.697
H -2.615 -1.490 -0.658
H 0.193 1.980 -0.911
H -0.508 2.043 -2.547
H 1.883 0.670 -2.188

Changing bonds at start, saddle and product (Å; atoms numbered as listed): S2–N3 1.68, 2.92, 2.88; S2–N7 2.95, 3.37, 1.71